Isomers by computed energy, eV (gas phase, electronic energies; best shapes found)

CO[C@@H]1C(=O)O[C@@H](C)[C@@H]1C  0.00
C=CC(OC)C(=O)OCC  0.94 ± 0.02
C=C/C(OC)=C(\O)OCC  1.93 ± 0.02

CC(Cl)=C=C(C)C=O  0.00
CC#CC(C)(Cl)C=O  0.21 ± 0.02
C=C=C1[C@@H](O)[C@]1(C)Cl  1.44 ± 0.02
CC1=C=C(C)C(Cl)O1  1.54 ± 0.02

O=C1CN(S)CO1  0.00
O=CCN(S)C=O  0.22 ± 0.02
C=[N+]([S-])CC(=O)O  0.29 ± 0.02
O=C1CN(CO)S1  0.58 ± 0.02
OC1=CN(S)CO1  1.26 ± 0.02
C=C(O)OCN=S  1.94 ± 0.09

OC1OC(F)=CP1CS  0.00
O=C1[C@@H](O)P(CS)[C@@H]1F  0.34 ± 0.03
OC1C(OF)=CP1CS  4.05 ± 0.03
O/C=C(/C=P/CS)OF  4.21 ± 0.03

O=C1CC[SiH]=C1Cl  0.00
O=C=C=[SiH]CCCl  0.44 ± 0.02
O=C1[C@@H](Cl)[Si@@H]2C[C@H]12  0.57 ± 0.02
O=C=C(Cl)[SiH]1CC1  0.64 ± 0.02
ClC#CO[SiH]1CC1  1.46 ± 0.02
ClC1=C2OCC[SiH]12  2.27 ± 0.02

CCC(C)(S)CC  0.00
CCCC(S)CC  0.05 ± 0.02
CCC(CC)CS  0.11 ± 0.02

CC(C)(CO)CCS  0.00
CC(C)(C)COCS  0.21 ± 0.02
CCC(C)(C)OCS  0.26 ± 0.02

C[C@@H]1CBN(C)[C@H]1CS  0.00
CNBC[C@@H](C)[C@@H]1CS1  0.40 ± 0.03
CNBC/C(C)=C/CS  0.49 ± 0.03

CC1=CC[C@@]2(C)N(S)[C@@]12F  0.00
CC1=C(F)C(C)(N=S)CC1  0.16 ± 0.09
C=C1CC[C@@]2(C)N(S)[C@@]12F  0.31 ± 0.09

C\N=C/C=C/C(C)=N/SC  0.00
C=N/C=C\C/C(C)=N/SC  0.12 ± 0.03
C=C(/C=C/C=N\C)/N=[SH]/C  1.92 ± 0.03